Calculated reactions, lowest barriers found (gas phase, electronic energies; products apart; closed-shell steps only)

C=C(/C(CC)=N\CC)P(C)O
- C/C=N\[C@@]1(CC)C[C@@H]1P(C)O: activation energy 58 ± 2 kcal/mol, energy change +8 ± 1 kcal/mol
- C=C(/C(=C\C)NCC)P(C)O: activation energy 64 ± 1 kcal/mol, energy change +2 ± 1 kcal/mol  ([1,3] hydrogen shift)
- C=C/C(CC)=N\CC.CP=O: activation energy 65 ± 1 kcal/mol, energy change +23 ± 1 kcal/mol
- C.C=C(P=O)/C(CC)=N\CC: activation energy 69 ± 1 kcal/mol, energy change +17 ± 1 kcal/mol  (loss of methane)
- CCC1=NCCC1(C)P(C)O: activation energy 92 ± 1 kcal/mol, energy change -22 ± 1 kcal/mol


BrC1=C2CC2CN1
- N=C(Br)[C@]12C[C@H]1C2: activation energy 32 ± 1 kcal/mol, energy change -20 ± 1 kcal/mol  ([1,3] shift of a group)
- Br.C1=NCC2CC=12: activation energy 58 ± 2 kcal/mol, energy change +61 ± 2 kcal/mol  (loss of hydrogen bromide)


C1NOCO1
- C=O.NC=O: activation energy 60 ± 1 kcal/mol, energy change -37 ± 1 kcal/mol  (loss of formaldehyde)


N[C@@]1(C=S)OCC[C@@]1(F)Cl
- N=C(C=S)C(F)(Cl)CCO: activation energy 53 ± 1 kcal/mol, energy change +8 ± 1 kcal/mol
- N/C(=C/S)OC/C=C(/F)Cl: activation energy 57 ± 1 kcal/mol, energy change +22 ± 1 kcal/mol
- Cl.NC1(C=S)OCC=C1F: activation energy 58 ± 1 kcal/mol, energy change +23 ± 1 kcal/mol  (loss of hydrogen chloride)
- N[C@]1(Cl)OCC[C@]1(F)C=S: activation energy 59 ± 1 kcal/mol, energy change -2 ± 1 kcal/mol
- NC(=C=S)C(F)(Cl)CCO: activation energy 64 ± 1 kcal/mol, energy change +17 ± 1 kcal/mol
- F.NC1(C=S)OCC=C1Cl: activation energy 70 ± 1 kcal/mol, energy change +16 ± 1 kcal/mol  (loss of hydrogen fluoride)


CCSCC(C)(C)N(C)[SiH2]N
- C=C.CN([SiH2]N)C(C)(C)CS: activation energy 72 ± 1 kcal/mol, energy change +25 ± 1 kcal/mol  (loss of ethylene)


CCCC(Cl)CC#CNC
- CCC/C=C/C#CNC.Cl: activation energy 56 ± 1 kcal/mol, energy change +17 ± 1 kcal/mol  (loss of hydrogen chloride)
- CC/C=C/CC#CNC.Cl: activation energy 58 ± 1 kcal/mol, energy change +21 ± 1 kcal/mol  (loss of hydrogen chloride)
- C=[NH+]/[C-]=C/CC(Cl)CCC: activation energy 63 ± 1 kcal/mol, energy change +29 ± 1 kcal/mol  ([1,4] hydrogen shift)
- CC[C@@H]1C(NC)=CC[C@H]1Cl: activation energy 68 ± 2 kcal/mol, energy change -36 ± 1 kcal/mol